Calculated start, saddle point and product (electronic energies, gas phase; machine-learned potential, ±3 kJ/mol)

Nc1ccc(C(F)(F)F)o1 → NC1(F)C=CC(=C(F)F)O1 ([1,5] shift of a group)

Reactant (Å):
C 0.64 -0.58 -1.04
C -0.18 0.51 -1.46
C -0.80 0.97 -0.33
O -0.43 0.24 0.75
C 0.46 -0.70 0.30
N -1.75 1.93 -0.09
C 1.04 -1.60 1.31
F 1.72 -0.93 2.25
F 0.11 -2.31 1.96
F 1.88 -2.46 0.73
H 1.28 -1.20 -1.64
H -0.30 0.90 -2.45
H -1.69 2.32 0.84
H -1.78 2.64 -0.80

Transition state (Å), 293 kJ/mol above it:
C 0.39 -0.92 -1.16
C -0.11 0.32 -1.39
C -0.80 0.67 -0.20
O -1.00 -0.37 0.58
C -0.05 -1.31 0.15
N -1.39 1.80 0.14
C 0.85 -1.57 1.13
F 1.19 0.72 1.09
F 0.60 -1.52 2.38
F 1.99 -2.14 0.87
H 1.09 -1.47 -1.76
H 0.09 0.98 -2.22
H -1.53 1.95 1.12
H -1.13 2.61 -0.39

Product (Å), at +101 kJ/mol:
C 0.80 -0.69 -0.94
C 0.32 0.53 -1.21
C -0.33 1.07 0.03
O -0.27 0.04 0.98
C 0.45 -1.00 0.44
N -1.68 1.48 -0.11
C 0.73 -2.09 1.14
F 0.45 2.11 0.52
F 0.38 -2.29 2.39
F 1.40 -3.11 0.65
H 1.35 -1.35 -1.58
H 0.39 1.08 -2.13
H -2.08 1.65 0.80
H -1.73 2.33 -0.65

Bond lengths, start to saddle to product (Å; atoms in order): C7–F8 1.34, 2.32, 4.26; C3–F8 4.08, 2.37, 1.40